Easiest reactions found, calculated (electronic energies, gas phase; reactants and products apart; closed-shell steps only)

reaction, reaction energy, barrier (kJ/mol)
C1[SiH2]S1.NCCP>>PCCN[SiH2]CS,-104 ± 2,39 ± 2
C1[SiH2]S1.NCCP>>CS[SiH2]C(P)CN,-116 ± 2,251 ± 2
O=C(Cc1ccc(F)cc1)CC1CC1>>C=CCCC(=O)Cc1ccc(F)cc1,-23 ± 4,298 ± 9
O=C(Cc1ccc(F)cc1)CC1CC1>>CC1CC1.O=C=Cc1ccc(F)cc1,108 ± 4,371 ± 4
O=C(Cc1ccc(F)cc1)CC1CC1>>O=C(/C=C1\C=CC(F)=CC1)CC1CC1,119 ± 4,375 ± 4
O=C(Cc1ccc(F)cc1)CC1CC1>>O=C(/C=C1/C=CC(F)=CC1)CC1CC1,109 ± 4,380 ± 4
CCC1=C[C@H](C)O[C@H]2NC[C@@H]12>>C=N[C@H]1C=C(CC)C[C@H](C)O1,-16 ± 3,251 ± 3
C=C([O-])C(N)=O>>CC(=O)C(=N)[O-],4 ± 2,122 ± 2
C=C([O-])C(N)=O>>C=C([O-])C(=N)O,51 ± 2,190 ± 2
C=C([O-])C(N)=O>>NC1=C([O-])CO1,236 ± 2,335 ± 9
C=C([O-])C(N)=O>>NCC([O-])=C=O,186 ± 2,356 ± 9
C[C@H]1SCCC[C@]1(S)Cl>>CC1SCCC=C1S.Cl,74 ± 3,174 ± 3
C[C@H]1SCCC[C@]1(S)Cl>>CC1SCCCC1=S.Cl,58 ± 3,190 ± 3
C[C@H]1SCCC[C@]1(S)Cl>>CC1=C(S)CCCS1.Cl,59 ± 3,190 ± 3
C[C@H]1SCCC[C@]1(S)Cl>>C=CC(S)(Cl)CCCS,102 ± 3,333 ± 3
C[C@H]1SCCC[C@]1(S)Cl>>C=CC[C@](S)(Cl)[C@@H](C)S,94 ± 3,353 ± 9
CC[C@@]1(Br)C[Si@@H](F)C1>>C=C(CC)C[SiH](F)Br,-116 ± 2,139 ± 2
CC[C@@]1(Br)C[Si@@H](F)C1>>C[C@]1(Br)CC[Si@@H](F)C1,-68 ± 2,300 ± 2
CCC1(O)NC=CS1>>CCC(=O)N/C=C\S,-33 ± 2,91 ± 3
CCC1(O)NC=CS1>>CCc1nccs1.O,-33 ± 2,176 ± 2
CCC1(O)NC=CS1>>CCC(=O)SCC=N,-6 ± 2,192 ± 2
COCC(=O)CP(C)(C)=O>>CO/C=C(/O)CP(C)(C)=O,30 ± 3,186 ± 3
COCC(=O)CP(C)(C)=O>>COC/C(O)=C/P(C)(C)=O,12 ± 3,218 ± 3
COCC(=O)CP(C)(C)=O>>C=C(O)COC.C=[P+](C)[O-],233 ± 3,238 ± 3
COCC(=O)CP(C)(C)=O>>C=P(C)(O)CC(=O)COC,162 ± 3,248 ± 3
N=NC(=O)C(=S)OC1CC1=O>>N#N.O=C=C(S)OC1CC1=O,-150 ± 3,60 ± 3
CC/C(C)=C\C1(C=N)CCC1>>CC/C(C)=C\[C@]12CCC[C@H]1N2,-36 ± 3,240 ± 3
CC/C(C)=C\C1(C=N)CCC1>>C=N.CC/C(C)=C\C1=CCC1,116 ± 3,347 ± 9
C/N=C1/B(C)C1C>>C=C/C(BC)=N\C,-80 ± 2,52 ± 2
C/N=C1/B(C)C1C>>C=B/C(CC)=N/C,-15 ± 2,197 ± 2
C/N=C1/B(C)C1C>>C=[N+]1[B-](C)=C1CC,-94 ± 2,221 ± 2
CC1(C(F)=S)CC/C1=C/O>>C[C@]12CCC1=CO[C@@]2(F)S,34 ± 3,187 ± 3
CC1(C(F)=S)CC/C1=C/O>>CC1=C(C=O)CC1.FC=S,84 ± 3,250 ± 3
CC1(C(F)=S)CC/C1=C/O>>C.O=CC1=C(C(F)=S)CC1,48 ± 3,293 ± 3
CC1(C(F)=S)CC/C1=C/O>>CC(CCC=C=O)C(F)=S,-44 ± 3,330 ± 3